Easiest computed reactions found for CSC1C=CCC1, by partner (electronic energies, gas phase; relative to separate molecules; closed-shell steps only)

| partner | products | barrier (kcal/mol) | reaction energy (kcal/mol) |
|---|---|---|---|
| ozone | CS[C@@H]1CC[C@H]2OOO[C@H]21 | 3.6 ± 0.7 | -59.6 ± 0.8 |
| hydrogen bromide | CS[C@@H]1CCC[C@H]1Br | 26.2 ± 0.6 | -20.2 ± 0.6 |
| acetic acid | CS[C@@H]1CC[C@@H](OC(C)=O)C1 | 37.2 ± 0.8 | -14.5 ± 0.8 |
| hydrogen cyanide | CSC1=CC(C=N)CC1 | 39.4 ± 0.7 | -12.5 ± 0.6 |
| dimethylamine | CS[C@@H]1CC[C@H](N(C)C)C1 | 47.4 ± 0.7 | -18.2 ± 0.7 |
| hydroxylamine | CS[C@@H]1CCC[C@@H]1NO | 48.8 ± 0.6 | -19.7 ± 0.6 |
| methanethiol | CS[C@@H]1CC[C@@H](SC)C1 | 52.0 ± 2.1 | -20.9 ± 0.6 |
| hydrazine | CS[C@@H]1CCC[C@@H]1NN | 52.3 ± 0.6 | -18.3 ± 0.6 |
| ethanol | CCO[C@@H]1CCC[C@H]1SC | 53.0 ± 0.7 | -15.4 ± 0.7 |